Computed reactions, easiest found (electronic energies, gas phase; relative to separate molecules; products apart, ions in contact; closed-shell steps only; from a machine-learned potential)

reaction, barrier, reaction energy (kcal/mol)
C#CCC[N+](=C)C(C)(C)C>>C#CCC[N+](=C)CC(C)C,61.4 ± 0.7,+4.0 ± 0.7
C#CCC[N+](=C)C(C)(C)C>>C#CC(C)[N+](=C)C(C)(C)C,71.9 ± 0.7,+2.3 ± 0.7
C#CCC[N+](=C)C(C)(C)C>>C=C1C=[N+](C(C)(C)C)CC1,75.1 ± 0.7,-44.3 ± 0.7
C#CCC[N+](=C)C(C)(C)C>>C=C1CC1[N+](=C)C(C)(C)C,82.6 ± 2.1,+6.5 ± 0.7
C=C(C)OC(=C)C(O)F>>C=C(C)OC(=C)C=O.F,44.3 ± 0.6,+9.2 ± 0.6
C=C(C)OC(=C)C(O)F>>C=C1OC(C)(C)OC1F,45.7 ± 0.6,-19.3 ± 0.6
C=C(C)OC(=C)C(O)F>>C=C(C)O[C@@]1(C)O[C@@H]1F,54.6 ± 0.6,+8.1 ± 0.6
C=C(C)OC(=C)C(O)F>>C#CC.CC(=O)C(O)F,58.4 ± 0.6,+17.2 ± 0.6
C=C(C)OC(=C)C(O)F>>CC1=[O+][C-](C(O)F)CC1,69.3 ± 2.1,+27.4 ± 0.6
C=C(C)OC(=C)C(O)F>>CC1CC/C(=C(\O)F)O1,70.2 ± 2.1,-10.4 ± 0.6
C=C(C)OC(=C)C(O)F>>C=C1O[C@@H](C)CO[C@H]1F,77.6 ± 0.6,-7.8 ± 0.6
O=C1OCC2CN12>>CC1=NC(=O)OC1,59.6 ± 2.1,-25.4 ± 0.5
O=C1OCC2CN12>>O=C=NCCC=O,62.5 ± 0.5,-15.3 ± 0.5
O=C1OCC2CN12>>O=C=NC1COC1,75.6 ± 0.5,+7.5 ± 0.5
O=C1OCC2CN12>>O=CC1CN1C=O,87.2 ± 0.5,+14.7 ± 0.5
O=C1OCC2CN12>>OC1=NCC=CO1,88.7 ± 0.5,-7.2 ± 0.5
O=C1OCC2CN12>>O=COCC1C=N1,97.3 ± 0.5,+26.9 ± 0.5
CC(C)(C)/[NH+]=C\[Si](C)(C)C>>CC(C)(C)[NH2+]C1C[Si]1(C)C,74.7 ± 0.7,+17.1 ± 0.7
CC(C)(C)/[NH+]=C\[Si](C)(C)C>>C.CC(C)=[N+]=C[Si](C)(C)C,82.1 ± 0.7,+14.6 ± 0.7
C/C=C(\O)S.S[C-]1C2O[S+]12>>C[C@@H](S[C@@H](S)C=O)C(O)=S,-1.2 ± 0.7,-61.5 ± 0.7
C/C=C(\O)S.S[C-]1C2O[S+]12>>C[C@@H](C(O)=S)[C@]1(S)COS1,25.2 ± 0.7,-35.8 ± 0.7
C/C=C(\O)S.S[C-]1C2O[S+]12>>C[C@@H](C(=O)S)[C@@]1(S)COS1,28.5 ± 0.7,-36.8 ± 0.7
BrC1N=NCO1.C/C=C(\S)CBr>>BrC1N=[NH+]CO1.C/C=C(\[S-])CBr,20.5 ± 0.8,+16.4 ± 0.9
BrC1N=NCO1.C/C=C(\S)CBr>>C[C@@H](C(=S)CBr)N1CO[C@H](Br)N1,20.5 ± 0.9,-9.1 ± 0.8
BrC1N=NCO1.C/C=C(\S)CBr>>CC[C@@](S)(CBr)N1N=CO[C@@H]1Br,32.4 ± 0.8,-27.0 ± 0.8
BrC1N=NCO1.C/C=C(\S)CBr>>C[C@@H]([C@H](S)CBr)N1COC(Br)=N1,45.2 ± 0.8,-14.7 ± 0.8
C=C=C(CF)N=O>>C#C/C(CF)=[NH+]/[O-],53.6 ± 0.8,-4.5 ± 0.5
C=C=C(CF)N=O>>C=C(F)C(=C)N=O,58.2 ± 0.6,-15.3 ± 0.5
C=C=C(CF)N=O>>C=C1/C(=N/O)C1F,59.2 ± 2.1,+7.0 ± 0.5
CC1=CC(=S)N1.CCNCBr>>CC[NH+](CBr)C1(C)C=C([S-])N1,15.5 ± 0.8,+14.4 ± 0.8
CC1=CC(=S)N1.CCNCBr>>CCN(CBr)C1(C)CC(=S)N1,31.3 ± 0.8,-37.2 ± 0.8
C=C(N)C1(O)CC1(C)C>>CC(=N)C1(O)CC1(C)C,62.7 ± 0.6,-2.9 ± 0.6
C=C(N)C1(O)CC1(C)C>>C=C(N)C(=O)C(C)(C)C,70.2 ± 0.7,-18.6 ± 0.6
C=C(N)C1(O)CC1(C)C>>C=C(N)C1=CC1(C)C.O,82.0 ± 0.7,+34.9 ± 0.6
C=CC1=CN1F.NC1=COCO1>>F.N=C1OCOC1C/C=C1C=N\1,21.0 ± 0.8,-70.3 ± 0.9
C=CC1=CN1F.NC1=COCO1>>C/C=C1/C(NC2=COCO2)N1F,42.9 ± 0.9,-26.2 ± 0.8
CC[C@@H](C=N)C[C@H](C)O>>CC[C@@H]1C[C@H](C)O[C@@H]1N,46.8 ± 0.6,-9.9 ± 0.6
CC[C@@H](C=N)C[C@H](C)O>>C=C.CC(O)C/C=C/N,64.2 ± 0.7,+28.4 ± 0.6
CC[C@@H](C=N)C[C@H](C)O>>C=C(C)O.CC/C=C/N,65.4 ± 0.6,+21.8 ± 0.6
CC[C@@H](C=N)C[C@H](C)O>>C=CCC(C=N)CC.O,73.8 ± 0.6,+16.7 ± 0.6
CC[C@@H](C=N)C[C@H](C)O>>C=N.CC/C=C/C(C)O,86.0 ± 2.1,+30.0 ± 0.6
CC[C@@H](C=N)C[C@H](C)O>>CC=O.CCC(C)C=N,91.4 ± 0.6,+15.0 ± 0.6
CC[C@@H](C=N)C[C@H](C)O>>C.CCC(C=N)CC=O,94.2 ± 0.7,+11.9 ± 0.6
CC[C@@H](C=N)C[C@H](C)O>>CCCCC(C)OC=N,96.4 ± 0.6,-2.6 ± 0.6
CC[C@@H](C=N)C[C@H](C)O>>C#N.CCCCC(C)O,102.4 ± 0.7,+11.0 ± 0.6
CN1C(=O)C1C#N>>C/N=C/C#N.[C-]#[O+],28.4 ± 0.5,-14.8 ± 0.5
CN1C(=O)C1C#N>>C=NC(=O)C=C=N,42.5 ± 0.5,-7.3 ± 0.5